Computed reactions, easiest found (gas phase, electronic energies; products apart, ions in contact; machine-learned potential, ±0.03 eV)

reaction, reaction energy, barrier (eV)
CC[C@@H](NC)N(N)[C@H](S)CN>>CCC(NC)[NH+](N)C([S-])CN  +0.47  1.51
CC[C@@H](NC)N(N)[C@H](S)CN>>CCC(NC)/[N+](N)=C/CN.[SH-]  +1.57  1.61
CC[C@@H](NC)N(N)[C@H](S)CN>>CCC(NC)NN.N/C=C\S  +0.65  3.26
CC[C@@H](NC)N(N)[C@H](S)CN>>C/N=C/N(N)C(S)CN.CC  +0.25  4.64
C/N=C(\S)N=N>>CN[C]S.N#N  -0.99  0.84
C/N=C(\S)N=N>>C/N=C(\[S-])[NH+]=N  +0.46  1.20
C/N=C(\S)N=N>>C=NC(=S)N=N.[H][H]  +1.66  2.56